Computed reactions, easiest found (electronic energies, gas phase; reactants and products apart)

reactant: C=C(C)/C(C)=C(/Cl)C#N
product: CC1=C(C)C(Cl)(C#N)C1
barrier: 37.3 ± 0.6 kcal/mol
reaction energy: 2.6 ± 0.6 kcal/mol

reactant: C=C(C)/C(C)=C(/Cl)C#N
product: CC1=C(C)C(Cl)=C=NC1
barrier: 54.5 ± 2.1 kcal/mol
reaction energy: 43.8 ± 0.7 kcal/mol

reactant: C=C(C)/C(C)=C(/Cl)C#N
product: C=C1CC(=N)C(Cl)=C1C
barrier: 87.9 ± 0.6 kcal/mol
reaction energy: -11.4 ± 0.6 kcal/mol

reactant: C=C(C)/C(C)=C(/Cl)C#N
product: C=C(C)C(=C)C(Cl)=C=N
barrier: 89.5 ± 0.6 kcal/mol
reaction energy: 26.9 ± 0.6 kcal/mol

reactant: C=C(C)/C(C)=C(/Cl)C#N
product: C=C=C(C)C(Cl)=C=NC
barrier: 92.4 ± 2.1 kcal/mol
reaction energy: 44.7 ± 0.6 kcal/mol

reactant: C=C(C)/C(C)=C(/Cl)C#N
product: CC1=CN=C=C(Cl)C1C
barrier: 114.1 ± 2.1 kcal/mol
reaction energy: 42.4 ± 0.7 kcal/mol

reactant: CP(CP)CCl.OC1(S)C=C1Br
product: CP(CCl)CPC(Br)/C=C(\O)S
barrier: 42.4 ± 2.2 kcal/mol
reaction energy: -60.3 ± 0.9 kcal/mol

reactant: CC1C=CCO1.N#CS/C=C\Br
product: CC1=C[C@@H]([C@H](CBr)SC#N)CO1
barrier: 32.5 ± 0.8 kcal/mol
reaction energy: -34.8 ± 0.8 kcal/mol

reactant: CC1C=CCO1.N#CS/C=C\Br
product: CC1=C[C@@H]([C@@H](CBr)SC#N)CO1
barrier: 32.9 ± 0.9 kcal/mol
reaction energy: -35.7 ± 0.8 kcal/mol

reactant: CC1C=CCO1.N#CS/C=C\Br
product: C[C@@H]1OC=C[C@H]1[C@H](CBr)SC#N
barrier: 33.4 ± 0.8 kcal/mol
reaction energy: -33.0 ± 0.8 kcal/mol

reactant: CC1C=CCO1.N#CS/C=C\Br
product: C[C@@H]1OC=C[C@H]1[C@H](Br)CSC#N
barrier: 35.9 ± 0.9 kcal/mol
reaction energy: -32.5 ± 0.8 kcal/mol

reactant: CCC(=O)[SiH2]OCN
product: C=N.CCC(=O)[SiH2]O
barrier: 41.5 ± 0.6 kcal/mol
reaction energy: 14.7 ± 0.6 kcal/mol

reactant: CCC(=O)[SiH2]OCN
product: C/C=C\O[SiH2]OCN
barrier: 63.5 ± 0.6 kcal/mol
reaction energy: -21.5 ± 0.6 kcal/mol